Loss of water, calculated (electronic energies, gas phase; products apart; closed-shell steps only; machine-learned potential)

reaction energy, barrier in kJ/mol
- CC[C@@H](C)S[C@H](C)O → C=CSC(C)CC.O: +66 ± 2, 296 ± 2
- C=C=NC(C)(O)CN → C#C/N=C(\C)CN.O: +115 ± 2, 281 ± 2
- C[C@@H](O)C(C)(C)O[Si@H](N)F → C=CC(C)(C)O[SiH](N)F.O: +73 ± 3, 307 ± 3
- CNC(=O)NC(C)O → C/C=N/C(=O)NC.O: +73 ± 2, 227 ± 2
- C=C(C(=O)NC)N(C)O → C=NC(=C)C(=O)NC.O: -100 ± 3, 258 ± 3
- C/C(Cl)=C(\C)C(N)O → C/C(Cl)=C(\C)C=N.O: +36 ± 2, 221 ± 2
- CCC1=C(C)OC1CCO → C=CC1OC(C)=C1CC.O: +60 ± 2, 302 ± 2
- CCC1(O)CCCC1=O → C/C=C1/CCCC1=O.O: +55 ± 2, 310 ± 2
- CC[C@@H](N)C#C[C@@](O)(S)CC → CCC(=S)C#CC(N)CC.O: +30 ± 3, 166 ± 3
- OC[C@@](Cl)(NS)[C@](O)(P)Cl → O.OCC(Cl)(NS)C(=P)Cl: +67 ± 3, 266 ± 3